Computed reactions and their energies (electronic energies, gas phase; reactants and products apart; closed-shell steps only; from a machine-learned potential)

Reactant: CC1=C=NC(C)C=N1
Product: C/C=C\N=C(\C)C#N
Reaction energy: -46.4 ± 0.6 kcal/mol

Reactant: CC1=C=NC(C)C=N1
Product: C#N.CC#C/N=C\C
Reaction energy: -1.4 ± 0.6 kcal/mol

Reactant: CC1=C=NC(C)C=N1
Product: CC1=NCC(C)=N[C]1
Reaction energy: -0.6 ± 0.6 kcal/mol

* * *

Reactant: CC[C@@H]1NC[SiH2]C[C@H]1C
Product: CCC(=N)C(C)C[SiH2]C
Reaction energy: -0.7 ± 0.6 kcal/mol

Reactant: CC[C@@H]1NC[SiH2]C[C@H]1C
Product: C=C.CC1[CH-][NH2+]C[SiH2]C1
Reaction energy: 86.0 ± 0.6 kcal/mol

Reactant: CC[C@@H]1NC[SiH2]C[C@H]1C
Product: CC.CC1C=NC[SiH2]C1
Reaction energy: 16.5 ± 0.6 kcal/mol

Reactant: CC[C@@H]1NC[SiH2]C[C@H]1C
Product: CC/C=N\C[SiH2]CCC
Reaction energy: 13.3 ± 0.6 kcal/mol

* * *

Reactant: O=C=C1NS1
Product: N=C1SC1=O
Reaction energy: -36.1 ± 0.4 kcal/mol

Reactant: O=C=C1NS1
Product: O=C1C2SN12
Reaction energy: -0.7 ± 0.4 kcal/mol

Reactant: O=C=C1NS1
Product: N#S#CC=O
Reaction energy: 52.3 ± 2.0 kcal/mol

* * *

Reactant: C#C/C=N/C.C=C(O)NNC
Product: C=C(/C=N/C)CC(=O)NNC
Reaction energy: -68.6 ± 0.8 kcal/mol

* * *

Reactant: NSC1C=C(O)CO1
Product: N[S+]1C=C[C-](O)CO1
Reaction energy: 38.5 ± 0.6 kcal/mol

Reactant: NSC1C=C(O)CO1
Product: C=C(O)C(C=O)SN
Reaction energy: -0.7 ± 0.6 kcal/mol

Reactant: NSC1C=C(O)CO1
Product: COC(C=C=O)SN
Reaction energy: 13.2 ± 0.6 kcal/mol

* * *

Reactant: C/N=C(/S)Cl.C[C@@H](F)[C@@H]1CS1
Product: C/N=C(\Cl)S[C@@H](CS)[C@@H](C)F
Reaction energy: -20.6 ± 0.8 kcal/mol

* * *

Reactant: COB/C(S)=N\N
Product: COBC(=S)NN
Reaction energy: -6.6 ± 0.5 kcal/mol

Reactant: COB/C(S)=N\N
Product: COBC(S)N=N
Reaction energy: 8.3 ± 0.5 kcal/mol

Reactant: COB/C(S)=N\N
Product: CO[BH-]1N2[NH2+]C12S
Reaction energy: 39.6 ± 0.5 kcal/mol

* * *

Reactant: C[C@@H]1CCC(=N)[C@H]1P
Product: CC1CCC(N)=C1P
Reaction energy: -0.5 ± 0.6 kcal/mol

Reactant: C[C@@H]1CCC(=N)[C@H]1P
Product: C[C@@H]1CC=C(N)[C@H]1P
Reaction energy: 2.5 ± 0.6 kcal/mol

Reactant: C[C@@H]1CCC(=N)[C@H]1P
Product: CC(CP)CCC#N
Reaction energy: 1.2 ± 0.6 kcal/mol

Reactant: C[C@@H]1CCC(=N)[C@H]1P
Product: CC[C@@H](C)[C@H](P)C#N
Reaction energy: 1.7 ± 0.6 kcal/mol